Lowest calculated barriers found (gas phase, no zero-point energy; relative to separate molecules; closed-shell steps only; ±3 kJ/mol)

{"reactant": "ClP1S[C@H]2O[C@H]21.OC#CNO", "reactions_kj_mol": [{"product": "O=[C-]C(NO)=P1(Cl)[SH+]C2OC21", "reaction_energy": 42, "barrier": 67, "type": "addition"}]}

{"reactant": "O=C1CC(S)ONCC1(Cl)Cl", "reactions_kj_mol": [{"product": "C=C(O)C(Cl)(Cl)CNOC=S", "reaction_energy": 74, "barrier": 171}, {"product": "O=C(CC=S)C(Cl)(Cl)CNO", "reaction_energy": 49, "barrier": 190}, {"product": "C=NOC(S)CC(O)=C(Cl)Cl", "reaction_energy": 68, "barrier": 208}, {"product": "N[C@H]1O[C@H](S)CC(=O)C1(Cl)Cl", "reaction_energy": -157, "barrier": 311}, {"product": "OC1=CC(S)ONCC1(Cl)Cl", "reaction_energy": 68, "barrier": 336, "type": "[1,3] hydrogen shift"}, {"product": "O[C@]12C[C@H](ONCC1(Cl)Cl)S2", "reaction_energy": 20, "barrier": 360}]}